Addition, calculated barrier and reaction energy (gas phase, no zero-point energy; relative to separate molecules; closed-shell steps only)

barrier, reaction energy in kcal/mol
- CC1COP1.CC=C=C=CC → C/C=C\C(=C/C)P1OCC1C: 20 ± 1, -51 ± 1
- OC#CS.S=C1NCCS1 → O=C=C(S)C1(S)NCCS1: 8 ± 1, -30 ± 1
- CC(=O)C(=O)P.COC1C2=C1C2 → CO[C@H]1C2=C[C@]21[C@@](O)(P)C(C)=O: 20 ± 1, -28 ± 1
- CC1(O)CC=N1.N/C(O)=C(/N)S → C[C@]1(O)C[C@@H]([C@@](N)(S)C(N)=O)N1: 6 ± 1, -44 ± 1
- C/N=C(/O)F.C=C=C=CSS → C=C=C[C@H](SS)[C@@](O)(F)N=C: 38 ± 1, -23 ± 1
- FC1=C2SN2S1.NC(=S)CO → NC(=S)CO[C@]1(F)SN2S[C@H]21: 16 ± 1, -64 ± 1
- CON1OC=C1C.NC1=NOC(Cl)=N1 → CON1OCC1(C)Nc1noc(Cl)n1: 45 ± 1, -24 ± 1
- C=C=C=CCO.CCC(Cl)C#N → CC(=C=CCO)CCC(Cl)C#N: 56 ± 2, -33 ± 1
- FC1=NNCO1.N#COP1CS1 → N=C(OP1CS1)N1COC(F)=N1: 36 ± 1, -30 ± 1
- CC(=O)CPBr.NCCOCS → CC(O)(CPBr)SCOCCN: 38 ± 1, -9 ± 1